[1,3] shift of a group: 6 computed examples (gas phase, electronic energies; closed-shell steps only; machine-learned potential)

barrier, reaction energy in kJ/mol
O=C=C=NSS>>O=C=C(S)N=S  119 ± 2  -37 ± 2
C/C=C1\C[C@H](NC)S[C@H]1S>>CN[C@H]1C/C(=C\S)[C@@H](C)S1  256 ± 9  -20 ± 3
C#CC1=C(CN)CC1>>NCC1=C=C=CCC1  377 ± 2  108 ± 2
FC(=S)/N=C/Cl>>FC(Cl)N=C=S  185 ± 2  -45 ± 2
C=C=CC1(Br)CCC1>>C=C1C=C(Br)CCC1  296 ± 2  -168 ± 2
CC1OC=CC1(F)F>>C[C@H]1[C@@H](C=O)C1(F)F  273 ± 9  81 ± 2